Calculated relative energies of isomers, kJ/mol (gas phase, no zero-point energy; best shapes found)

| isomer | energy |
|---|---|
| Cc1ccc(CC(C#N)C(N)=O)cc1 | 0 |
| Cc1ccc(CC(C#N)C(=N)O)cc1 | 54 ± 4 |
| CC1=C[C@H]2OC(=N)[C@H](C#N)C[C@@H]2C=C1 | 179 ± 4 |

---

| isomer | energy |
|---|---|
| CC1=CC(=O)CN1 | 0 |
| Cc1cc(O)c[nH]1 | 13 ± 2 |
| CC1=NCC(O)=C1 | 37 ± 2 |
| C=C1C=C(O)CN1 | 75 ± 2 |
| C=C(C=C=O)NC | 126 ± 2 |
| C=C(O)/C=C1/CN1 | 229 ± 2 |

---

| isomer | energy |
|---|---|
| CNC1N=C(F)C(=O)O1 | 0 |
| C=NCOC(=O)C(=N)F | 64 ± 3 |
| CN1COC(=O)C(F)=N1 | 104 ± 3 |
| CN(C=O)/N=C(/F)C=O | 144 ± 3 |
| CN(C=O)NC(F)=C=O | 224 ± 3 |

---

| isomer | energy |
|---|---|
| CC/C(C)=C1/C[C@@H](C)N[C@H]1C | 0 |
| C=C([C@H](C)CC)[C@H](C)/N=C\C | 68 ± 3 |
| C=CN1[C@@H](C)[C@@]1(C)[C@H](C)CC | 116 ± 3 |
| CC[C@@H](C)[C@@]12C[C@H](C)N1[C@H]2C | 119 ± 3 |
| C=C([C-](C)/[NH+]=C\C)C(C)CC | 173 ± 3 |